Isomers by computed energy, kcal/mol (gas phase, no zero-point energy; best shapes found; machine-learned potential, ±0.6 kcal/mol)

isomer,energy
NC(=O)N1C=CC=CC1,0.0
NC(=O)C1C=CC=NC1,6.9
N=C(O)N1C=CC=CC1,15.4
NC(=O)N1[C@H]2C=CC[C@H]21,18.5
NC(=O)[N+]1=CCC=C[CH-]1,29.9

---

isomer,energy
CCCS[SiH3],0.0
CC(S)C[SiH3],13.9
CC([SiH3])CS,16.2